Calculated reactions, lowest barriers found (gas phase, no zero-point energy; reactants and products apart; closed-shell steps only)

C=C/C=C/C(=O)OC.C=CN(C)C

| product | barrier (kcal/mol) | reaction energy (kcal/mol) | kind |
|---|---|---|---|
| COC(=O)/C=C/[C@@H]1CC[C@@H]1N(C)C | 30.4 ± 2.2 | -15.0 ± 0.9 | [2+2] cycloaddition |
| C=C[C@@H]1C=C(OC)OC[C@@H]1N(C)C | 46.6 ± 0.9 | 2.2 ± 0.9 | [4+2] cycloaddition |

C/C=C(/O)CONCC

| product | barrier (kcal/mol) | reaction energy (kcal/mol) | kind |
|---|---|---|---|
| C/C=C(/O)CO.CC=N | 57.5 ± 0.6 | -22.2 ± 0.6 |  |
| CCNOCC(=O)CC | 60.2 ± 0.6 | -10.1 ± 0.6 | [1,3] hydrogen shift |
| C/C=C(/O)COCNC | 83.7 ± 0.7 | -25.7 ± 0.6 |  |

CNC.COC(=O)/C=C/C(F)(F)F

| product | barrier (kcal/mol) | reaction energy (kcal/mol) | kind |
|---|---|---|---|
| CNCC(/C=C(\O)OC)C(F)(F)F | 61.8 ± 0.9 | -6.5 ± 0.9 | addition |

CC1(C(=N)C=S)NOC1=O

| product | barrier (kcal/mol) | reaction energy (kcal/mol) | kind |
|---|---|---|---|
| CC(=N)C(=N)C=S.O=C=O | 33.2 ± 0.8 | -54.2 ± 0.7 | retro-[2+2] cycloaddition |

C=C(O)[C@@H](C)[C@@](C)(O)OC

| product | barrier (kcal/mol) | reaction energy (kcal/mol) | kind |
|---|---|---|---|
| C=C(O)C(C)C(C)=O.CO | 48.8 ± 0.4 | 11.7 ± 0.4 | loss of methanol |
| C.C=C(O)C(C)C(=O)OC | 81.1 ± 0.5 | -2.7 ± 0.4 | loss of methane |

CC1=CC[C@@H]2C[C@]12Cl

| product | barrier (kcal/mol) | reaction energy (kcal/mol) | kind |
|---|---|---|---|
| CC1=C(Cl)CC=CC1 | 53.0 ± 0.6 | -12.9 ± 0.6 |  |
| CC1=C(Cl)CCC=C1 | 54.4 ± 0.6 | -12.6 ± 0.6 |  |
| C=C/C(C)=C(/Cl)C=C | 54.7 ± 2.1 | 7.7 ± 0.6 |  |
| CC1=C(Cl)C=CCC1 | 67.7 ± 0.6 | -12.1 ± 0.6 |  |
| CC1=CCCC=C1Cl | 92.3 ± 0.6 | -11.1 ± 0.6 |  |